Lowest calculated barriers found (electronic energies, gas phase; ±1.8 kJ/mol)

CN1CSC1O
1. CN(C=O)CS; Ea = 118 kJ/mol   energy change -90 kJ/mol
2. C=[N+](C)C(O)[S-]; Ea = 132 kJ/mol   energy change +69 kJ/mol  (ring opening)
3. CNCSC=O; Ea = 159 kJ/mol   energy change -41 kJ/mol